Calculated reactions, lowest barriers found (gas phase, electronic energies; reactants and products apart; closed-shell steps only)

reaction, barrier, reaction energy (kcal/mol)
COC(N)Br.N=C1CP1 >> COC(Br)NC(=N)CP  39.2 ± 0.6  -37.0 ± 0.6
C=CC[C@@H](C)[C@@](C)(O)C(=C)Cl >> C/C(O)=C(\C)Cl.C=CCC=C  65.0 ± 0.8  18.1 ± 0.8
C=CC[C@@H](C)[C@@](C)(O)C(=C)Cl >> C=CCC(C)C(C)=O.C=CCl  86.2 ± 0.8  11.6 ± 0.8
C=CC[C@@H](C)[C@@](C)(O)C(=C)Cl >> C=C(Cl)C(C)=O.C=CCCC  92.5 ± 0.8  11.0 ± 0.8
C=CC[C@@H](C)[C@@](C)(O)C(=C)Cl >> C.C=C/C=C/C(C)(O)C(=C)Cl  93.4 ± 2.2  16.2 ± 0.8
C=CC[C@@H](C)[C@@](C)(O)C(=C)Cl >> C=C(Cl)[C@@]1(O)CCCC[C@H]1C  102.1 ± 0.8  -21.7 ± 0.8